Calculated relative energies of isomers, kcal/mol (gas phase, electronic energies; best shapes found; from a machine-learned potential)

| isomer | energy |
|---|---|
| CC1(C(F)(F)F)CS1 | 0.0 |
| C/C(=C\S)C(F)(F)F | 1.5 ± 0.6 |
| CC(C=S)C(F)(F)F | 2.7 ± 0.6 |
| C[C@@]1(F)[C@@H](S)C1(F)F | 32.9 ± 0.6 |

| isomer | energy |
|---|---|
| C/C=C/[SiH3] | 0.0 |
| C=CC[SiH3] | 1.9 ± 0.3 |
| CC1C[SiH2]1 | 11.3 ± 0.3 |
| CCC=[SiH2] | 21.0 ± 0.3 |

| isomer | energy |
|---|---|
| COC(C)(S)C(=O)CBr | 0.0 |
| CO[C@@]1(C)S[C@@]1(O)CBr | 1.5 ± 0.6 |
| COC(C)(S)/C(O)=C/Br | 7.1 ± 0.6 |

| isomer | energy |
|---|---|
| CC1=NCC1(O)OCBr | 0.0 |
| C=C(OCBr)/C(C)=N/O | 20.9 ± 0.6 |
| CC1=[N+]([O-])CC1OCBr | 33.0 ± 0.6 |
| CC1=C(OCBr)CN1O | 46.7 ± 0.6 |

| isomer | energy |
|---|---|
| Cl/C=C/C1=C(Br)CO1 | 0.0 |
| ClC=C=C1OCC1Br | 13.1 ± 0.6 |
| Cl[C@@H]1C#C[C@@H](Br)CO1 | 31.9 ± 0.6 |
| Cl/C=C/[C-]1[O+]=CC1Br | 44.0 ± 2.1 |

| isomer | energy |
|---|---|
| COCC(=O)C#N | 0.0 |
| COC(C#N)C=O | 0.9 ± 0.5 |
| COC1(C#N)CO1 | 15.4 ± 0.5 |
| C=[O+][C-](C#N)CO | 46.0 ± 0.5 |

| isomer | energy |
|---|---|
| C=C(C)/C=C(/C)C#N | 0.0 |
| CC1=CC(C)(C#N)C1 | 9.7 ± 0.6 |
| C=C=CC(C)=C=NC | 46.9 ± 0.6 |

| isomer | energy |
|---|---|
| C=C(PC(C)C=O)C(N)=O | 0.0 |
| C[C@@H]1PC(=C=O)C[C@@H]1ON | 49.1 ± 0.7 |
| C[C@H]1[C@@H](ON)C[C@@H]2C(=O)P21 | 60.1 ± 0.7 |
| C[C@H]1[C@@H](ON)CC2=P1=C2O | 86.7 ± 0.7 |
| C[C@@H]1P[C@@H]2C[C@@H]1ONC2=O | 100.5 ± 0.7 |

| isomer | energy |
|---|---|
| CC(=O)CC(C)=O | 0.0 |
| C=C(C)OC(C)=O | 4.2 ± 0.3 |
| C=C1COC(C)O1 | 20.5 ± 0.3 |
| C=C1CC(C)(O)O1 | 24.1 ± 0.3 |
| C=C(C)OC(=C)O | 29.6 ± 0.3 |

| isomer | energy |
|---|---|
| C/C(=C/CN)c1ccco1 | 0.0 |
| CC1=CCNC1/C=C\C=O | 9.4 ± 0.7 |
| C/C(=C1/CC=CO1)C1CN1 | 27.8 ± 0.7 |